Isomers, calculated energies in kcal/mol (electronic energies, gas phase; best shapes found)

C/C=C/C/C(C)=N\C < C=CCC/C(C)=N/C < C=C(C/C=C/C)NC < C=C[C@H]1C[C@]1(C)NC
0.0, 1.7 ± 0.6, 2.0 ± 0.6, 14.3 ± 0.6

CC(=O)C1(O)CCCO1 < CC(=O)C1(CO)CCO1 < C=C(O)C1(CO)CCO1 < C[C@]1(O)OC[C@@]12CCO2
0.0, 25.6 ± 0.4, 37.4 ± 0.4, 38.7 ± 0.4

CS(=O)(=O)C1C=CCCC1 < CS(=O)(=O)[C@]12CCC[C@H]1C2 < CS(=O)(O)=C1C=CCCC1 < CS1(=O)=CCCC/C=C\O1
0.0, 7.1 ± 0.7, 45.0 ± 0.7, 59.1 ± 0.7

CC(C)[C@@H]1[C@@H]2CCC[C@H]1OC2 < CC(C)[C@H]1C=CCC[C@@H]1CO < C=CCCC(C=C(C)C)CO
0.0, 9.1 ± 0.5, 29.0 ± 0.5

CC1(N)NNCC1=C=O < CC(=N)C(=C=O)CNN < C=C(N)NNCC=C=O < C[C@]12NNC[C@@H]1C(=O)N2 < CC(=N)NNCC#CO
0.0, 3.1 ± 0.6, 13.3 ± 0.6, 21.1 ± 0.6, 32.2 ± 0.6

CC(=O)C[C@H]1C[C@@H]2CC[C@H]1S2 < C[C@@]1(O)C[C@H]2C=CCC[C@H]2S1 < CC(=O)C[C@H]1C=CCC[C@H]1S < CC/C=C\C(C=S)CC(C)=O < CC(=O)CC/C=C\CCC=S
0.0, 0.5 ± 0.8, 7.3 ± 0.8, 29.6 ± 0.8, 30.6 ± 0.8